Addition, calculated barrier and reaction energy (gas phase, no zero-point energy; relative to separate molecules; closed-shell steps only; ±0.8 kcal/mol)

barrier, reaction energy in kcal/mol
C1=CCC=C1.C=NCCC(C)=O | CC(=O)CC/N=C/C1C=CCC1 | 40 | -24
C/N=C\C#N.c1cc[nH]c1 | C=N[C@H](C#N)[C@H]1C=CNC1 | 42 | 1
C/N=C/CC#N.C=CC=C | C=C=CCC(CC#N)NC | 45 | -6
C=NCOc1ccccc1.C=P | C=NCOC1=CC(P=C)CC=C1 | 45 | 6
C/N=C/[SiH3].Nc1ccccc1 | C=N[C@H]([SiH3])[C@@H]1C=CC=C[C@H]1N | 54 | 15
C#N.C/N=C/C#N | CNC=C=NC#N | 62 | 14